Calculated reactions, lowest barriers found (electronic energies, gas phase; reactants and products apart; closed-shell steps only)

reaction, reaction energy, barrier (kJ/mol)
C1CNC2(CC2)OC1 >> CCC1=NCCCO1  -97 ± 2  227 ± 2
C1CNC2(CC2)OC1 >> OCCCN=C1CC1  84 ± 2  302 ± 2
C1CNC2(CC2)OC1 >> OCCCNC1=CC1  149 ± 2  312 ± 2
C1CNC2(CC2)OC1 >> [CH-]1CC12[NH2+]CCCO2  313 ± 2  335 ± 2
C1CNC2(CC2)OC1 >> C=CCNC1(O)CC1  54 ± 2  345 ± 2
O[C@]1(Br)O[C@@H]1[SiH2]S >> Br.O=C1OC1[SiH2]S  24 ± 2  116 ± 3
O[C@]1(Br)O[C@@H]1[SiH2]S >> O=C(O)C(Br)[SiH2]S  -177 ± 2  143 ± 2
O[C@]1(Br)O[C@@H]1[SiH2]S >> O=C(Br)C(O)[SiH2]S  -115 ± 2  149 ± 2
O[C@]1(Br)O[C@@H]1[SiH2]S >> O/C(Br)=C\O[SiH2]S  -142 ± 2  178 ± 2
O[C@]1(Br)O[C@@H]1[SiH2]S >> O=C(Br)OC[SiH2]S  -121 ± 2  241 ± 2
C1N2[O+]3C[B-]123 >> C=NB1CO1  -395 ± 2  13 ± 2
CCBOC.N#CC1(F)CS1 >> CCB(/N=C/C1(F)CS1)OC  -152 ± 3  105 ± 3
CCBOC.N#CC1(F)CS1 >> CCB(OC)SC(C)(F)C#N  -207 ± 3  193 ± 3
CC1=C(C(O)CO)CC=C1N >> CC1=C(N)CC=C1C(O)CO  4 ± 3  142 ± 3
CC1=C(C(O)CO)CC=C1N >> CC1=C(/C=C/O)CC=C1N.O  28 ± 3  298 ± 3
CC1=C(C(O)CO)CC=C1N >> CC1=CCC=C1N.O=CCO  69 ± 3  319 ± 9
CC(C)C(C)(C)CCCO >> C=O.CCC(C)(C)C(C)C  72 ± 2  384 ± 2
CC(C)C(C)(C)CCCO >> CC(O)CC(C)(C)C(C)C  -12 ± 2  413 ± 2
CC(C)C(C)(C)CCCO >> CC(C)C(C)(C)C.CC=O  33 ± 2  445 ± 9
CC(C)C(C)(C)CCCO >> CC(C)=CCCO.CCC  72 ± 2  456 ± 2
CC(C)C(C)(C)CCCO >> C=C(C)CCCO.CCC  80 ± 2  468 ± 2
C=C1C[C@H](C)CC[C@H]1O >> C=C1C=CCC(C)C1.O  37 ± 2  298 ± 2
C=C1C[C@H](C)CC[C@H]1O >> C=C(C=O)CC(C)CC  38 ± 2  374 ± 2
C=C1C[C@H](C)CC[C@H]1O >> C=CCC(C)CCC=O  63 ± 2  384 ± 2
C=C1C[C@H](C)CC[C@H]1O >> C.C=C1CC=CCC1O  89 ± 2  413 ± 8
C=C/C(CN)=N/CCCCC >> CCCCC/N=C1/[C@H](C)[C@H]1N  77 ± 3  272 ± 3
C=C/C(CN)=N/CCCCC >> C=C/C(=N/CCCCC)[NH2+][CH2-]  276 ± 3  310 ± 3
C=C/C(CN)=N/CCCCC >> C=CC(=C)/N=C\CCCC.N  39 ± 3  343 ± 9
C=C(N=C(C)C)SN=S >> C=C(C)N1SNSC1=C  -21 ± 9  118 ± 9
C=C(N=C(C)C)SN=S >> CC1(C)CC(SN=S)=N1  15 ± 9  167 ± 9
COC(C)(N)C(Cl)(Cl)CC=O >> CO[C@]1(C)N[C@H](O)CC1(Cl)Cl  -41 ± 3  143 ± 3
COC(C)(N)C(Cl)(Cl)CC=O >> CC(=N)C(Cl)(Cl)CC=O.CO  57 ± 3  232 ± 3
COC(C)(N)C(Cl)(Cl)CC=O >> COC(C)=N.O=CCC(Cl)Cl  28 ± 3  236 ± 3
COC(C)(N)C(Cl)(Cl)CC=O >> C=C(N)C(Cl)(Cl)CC=O.CO  76 ± 3  241 ± 3
COC(C)(N)C(Cl)(Cl)CC=O >> C=C(OC)C(Cl)(Cl)CC=O.N  75 ± 3  300 ± 3
COC(C)(N)C(Cl)(Cl)CC=O >> C/C(N)=C(/Cl)CC=O.C=O.Cl  88 ± 3  302 ± 3
COC(C)(N)C(Cl)(Cl)CC=O >> COC(C)(N)C(C)(Cl)Cl.[C-]#[O+]  -21 ± 3  309 ± 3
COC(C)(N)C(Cl)(Cl)CC=O >> C.COC(=N)C(Cl)(Cl)CC=O  35 ± 3  411 ± 3
O[C@H]1CNC[C@@]1(O)C=S >> O=C1[C@@H](O)CNC[C@@H]1S  -60 ± 3  97 ± 3
O[C@H]1CNC[C@@]1(O)C=S >> O[C@@]12CNC[C@@H]1O[C@H]2S  33 ± 3  162 ± 3
O[C@H]1CNC[C@@]1(O)C=S >> C=NCC(O)/C(O)=C\S  47 ± 3  174 ± 3
O[C@H]1CNC[C@@]1(O)C=S >> O.OC1CNC=C1C=S  -6 ± 3  297 ± 3
O[C@H]1CNC[C@@]1(O)C=S >> O.OC1=C(C=S)CNC1  -3 ± 3  315 ± 3
CN1COCC1=C=N >> C=C(C#[NH+])[N-]C.C=O  239 ± 9  246 ± 2
CN1COCC1=C=N >> C=C(C=N)N(C)C=O  -140 ± 2  247 ± 2
CN1COCC1=C=N >> C=C(C#N)N(C)CO  -118 ± 2  252 ± 2
CN1COCC1=C=N >> C#N.CN1[C]COC1  81 ± 2  255 ± 3